Lowest calculated barriers found (electronic energies, gas phase; products apart; closed-shell steps only; machine-learned potential, ±0.5 kcal/mol)

reactant: CC(=O)C1=CSN[C@H](C)[C@H]1C
product: CC(=N)[C@@H](C)[C@@H](C=S)C(C)=O
barrier: 74.8 kcal/mol
reaction energy: +10.4 kcal/mol

reactant: CC(=O)C1=CSN[C@H](C)[C@H]1C
product: C/C=N/S/C=C(\CC)C(C)=O
barrier: 100.2 kcal/mol
reaction energy: +14.2 kcal/mol

reactant: CC(=O)C1=CSN[C@H](C)[C@H]1C
product: C.CC(=O)C1=CSN=CC1C
barrier: 110.0 kcal/mol
reaction energy: +13.2 kcal/mol

reactant: C=CC(C)NCN
product: C/C=C/C.N=CN
barrier: 47.5 kcal/mol
reaction energy: -0.7 kcal/mol

reactant: C=CC(C)NCN
product: C/C=C\C.N=CN
barrier: 50.3 kcal/mol
reaction energy: +0.4 kcal/mol

reactant: C=CC(C)NCN
product: C[C@H]1NCN[C@@H]1C
barrier: 54.8 kcal/mol
reaction energy: -14.7 kcal/mol

reactant: C=CC(C)NCN
product: C=CC(C)N.C=N
barrier: 55.8 kcal/mol
reaction energy: +17.5 kcal/mol

reactant: C=CC(C)NCN
product: C=CC(C)N=C.N
barrier: 59.8 kcal/mol
reaction energy: +11.4 kcal/mol